Calculated barriers (gas phase, no zero-point energy; relative to separate molecules; closed-shell steps only)

reaction, barrier (eV)
CCCC1C=CCOC1>>C1=CCOCC1.C=CC  2.66 ± 0.02
CCCC1C=CCOC1>>C=CCC(C=O)CCC  3.16 ± 0.02
CCCC1C=CCOC1>>C=C(/C=C\CO)CCC  3.29 ± 0.02
CCCC1C=CCOC1>>CCCC(C)/C=C\C=O  4.05 ± 0.09
CCCC1C=CCOC1>>C1C[C@@H]2CCOC[C@@H]2C1  4.18 ± 0.02
CSC(C)=O.O=CO>>CSC(C)(O)OC=O  0.68 ± 0.02
CSC(C)=O.O=CO>>C=C(OC(O)O)SC  1.88 ± 0.03
CSC(C)=O.O=CO>>CC(=O)OC=O.CS  1.98 ± 0.03
CSC(C)=O.O=CO>>CC(=O)O.CSC=O  2.39 ± 0.03
O[C@@H]1C[C@H](CCCl)CS1>>O=CCC(CS)CCCl  2.07 ± 0.03
O[C@@H]1C[C@H](CCCl)CS1>>C=C[C@@H]1CS[C@H](O)C1.Cl  2.81 ± 0.03
O[C@@H]1C[C@H](CCCl)CS1>>ClCCC1C=CSC1.O  2.89 ± 0.03
O[C@@H]1C[C@H](CCCl)CS1>>O/C=C/C(CS)CCCl  3.03 ± 0.03
O[C@@H]1C[C@H](CCCl)CS1>>C=C(CCCl)CC(O)S  3.55 ± 0.09
O[C@@H]1C[C@H](CCCl)CS1>>CC(CCCl)CSC=O  3.91 ± 0.03
C=C(C)/C(O)=C(\CC)CO>>C=C(C)C(=O)C(=C)CC.O  1.38 ± 0.02
C=C(C)/C(O)=C(\CC)CO>>C/C=C(/CO)C(O)=C(C)C  1.69 ± 0.02
C=C(C)/C(O)=C(\CC)CO>>CCC1(CO)CC(C)=C1O  1.89 ± 0.02
CC(=O)OOCS(C)(=O)=O>>CC(=O)O.CS(=O)(=O)C=O  1.36 ± 0.03
CC(=O)OOCS(C)(=O)=O>>CC(=O)OC=O.CS(=O)O  2.39 ± 0.03
CC(=O)OOCS(C)(=O)=O>>C=S(=O)(O)COOC(C)=O  2.72 ± 0.03
ClC1C=CC1.OC/C=C\[SiH3]>>OCC[C@@H]([SiH3])[C@@H]1C=C(Cl)C1  1.47 ± 0.03
ClC1C=CC1.OC/C=C\[SiH3]>>O/C=C/[C@@H]([SiH3])[C@@H]1CC[C@@H]1Cl  1.58 ± 0.03
ClC1C=CC1.OC/C=C\[SiH3]>>OC[C@@H](C=[SiH2])[C@H]1C[C@H](Cl)C1  1.63 ± 0.03
ClC1C=CC1.OC/C=C\[SiH3]>>[SiH3]/C=C\CO[C@H]1C[C@H](Cl)C1  2.24 ± 0.03
ClC1C=CC1.OC/C=C\[SiH3]>>[SiH3]/C=C\CO[C@@H]1CC[C@H]1Cl  2.39 ± 0.03
CSC(=O)CCCl.Oc1ccccc1>>CSC(O)(CCCl)Oc1ccccc1  1.75 ± 0.04
CSC(=O)CCCl.Oc1ccccc1>>CS/C(=C/CCl)OC1C=C(O)C=CC1  2.55 ± 0.04
CSCC(=O)SC.O>>CSCC(O)(O)SC  1.85 ± 0.03
CSCC(=O)SC.O>>CS.CSCC(=O)O  1.87 ± 0.02
CSCC(=O)SC.O>>CS.CSC(=O)CO  3.30 ± 0.02
CSCC(=O)SC.O>>CSC.CSC(=O)O  3.60 ± 0.02
CSC(=O)Cc1ccc(N)cc1.Cl>>CSC(=O)C[C@@H]1C=CC(N)=C[C@H]1Cl  1.48 ± 0.04
CSC(=O)Cc1ccc(N)cc1.Cl>>CSC(=O)CC1=CC=C(N)C(Cl)C1  1.99 ± 0.04
B[C@@H](CC)[C@@](C)(OC)C(F)=S>>B/C=C\C.CO/C(C)=C(/F)S  1.91 ± 0.03
CC#CCC(=O)SC.O>>CC#CCC(O)(O)SC  1.92 ± 0.03
CC#CCC(=O)SC.O>>CC#CCC(=O)O.CS  1.95 ± 0.03
CC#CCC(=O)SC.O>>CSC(=O)C/C=C(\C)O  2.41 ± 0.03
CC#CCC(=O)SC.O>>C/C=C(/O)CC(=O)SC  2.56 ± 0.03
CC#CCC(=O)SC.O>>CSC1(O)CC=C(C)O1  3.29 ± 0.03
NCC=C=O.[CH2-][S+](C)C>>C[S+](C)C/C([O-])=C\CN  -0.02 ± 0.03